Computed activation energies (electronic energies, gas phase; closed-shell steps only; from a machine-learned potential)

{
  "reactant": "COCOC(C)=O",
  "reactions_kcal_mol": [
    {
      "product": "CC=O.COC=O",
      "barrier": 67.2,
      "error": 0.3,
      "type": "loss of acetaldehyde"
    },
    {
      "product": "C=C(O)OCOC",
      "barrier": 74.0,
      "error": 0.3,
      "type": "[1,3] hydrogen shift"
    },
    {
      "product": "C=O.C=O.CC=O",
      "barrier": 76.0,
      "error": 0.3
    },
    {
      "product": "C=C=O.COCO",
      "barrier": 76.4,
      "error": 0.3,
      "type": "loss of ketene"
    },
    {
      "product": "C=O.COC(C)=O",
      "barrier": 82.0,
      "error": 0.3,
      "type": "loss of formaldehyde"
    },
    {
      "product": "CO[C@@H]1O[C@]1(C)O",
      "barrier": 86.5,
      "error": 2.0
    },
    {
      "product": "CC1(O)COCO1",
      "barrier": 87.7,
      "error": 0.3
    },
    {
      "product": "C.CC(=O)OC=O",
      "barrier": 88.0,
      "error": 2.0,
      "type": "loss of methane"
    },
    {
      "product": "CC(=O)COCO",
      "barrier": 93.0,
      "error": 0.3
    },
    {
      "product": "COC=O.C[C]O",
      "barrier": 101.4,
      "error": 0.3
    },
    {
      "product": "C.O=C1COCO1",
      "barrier": 106.0,
      "error": 0.3,
      "type": "loss of methane"
    }
  ]
}
{
  "reactant": "CC(=O)OCF",
  "reactions_kcal_mol": [
    {
      "product": "C=O.CC(=O)F",
      "barrier": 55.3,
      "error": 0.4,
      "type": "loss of formaldehyde"
    },
    {
      "product": "C=C=O.C=O.F",
      "barrier": 64.8,
      "error": 0.4
    },
    {
      "product": "CC=O.O=CF",
      "barrier": 70.3,
      "error": 0.4,
      "type": "loss of acetaldehyde"
    },
    {
      "product": "C=C(O)OCF",
      "barrier": 75.4,
      "error": 0.4,
      "type": "[1,3] hydrogen shift"
    },
    {
      "product": "C[C]O.O=CF",
      "barrier": 99.5,
      "error": 0.4
    },
    {
      "product": "COCF.[C-]#[O+]",
      "barrier": 108.7,
      "error": 0.5,
      "type": "loss of carbon monoxide"
    }
  ]
}
{
  "reactant": "CC(=O)OC[N+](=O)[O-]",
  "reactions_kcal_mol": [
    {
      "product": "C=O.CC(=O)ON=O",
      "barrier": 46.5,
      "error": 0.6,
      "type": "loss of formaldehyde"
    },
    {
      "product": "CC(=O)OCON=O",
      "barrier": 60.6,
      "error": 0.6,
      "type": "[1,2] shift of a group"
    },
    {
      "product": "C=C=O.C=O.O=NO",
      "barrier": 64.4,
      "error": 0.6
    },
    {
      "product": "CC(=O)O/C=[N+](\\[O-])O",
      "barrier": 66.5,
      "error": 0.6,
      "type": "[1,3] hydrogen shift"
    },
    {
      "product": "CC(=O)O/C=[N+](/[O-])O",
      "barrier": 74.0,
      "error": 0.6,
      "type": "[1,3] hydrogen shift"
    }
  ]
}
{
  "reactant": "CC(=O)OCBr",
  "reactions_kcal_mol": [
    {
      "product": "C=O.CC(=O)Br",
      "barrier": 43.5,
      "error": 0.4,
      "type": "loss of formaldehyde"
    },
    {
      "product": "C=C(O)OCBr",
      "barrier": 76.0,
      "error": 0.4,
      "type": "[1,3] hydrogen shift"
    },
    {
      "product": "C=O.CC#[O+].[Br-]",
      "barrier": 94.6,
      "error": 2.1
    },
    {
      "product": "C[C]O.O=CBr",
      "barrier": 97.3,
      "error": 0.5
    }
  ]
}